Lowest calculated barriers found (gas phase, electronic energies; products apart, ions in contact; closed-shell steps only; machine-learned potential)

reaction, reaction energy, barrier (kcal/mol)
CC1=C(N)OC=CC1>>CC(=C=N)C/C=C\O  22.9 ± 0.6  68.2 ± 0.6
CC1=C(N)OC=CC1>>CC1=CC[C@H]2O[C@@]12N  10.4 ± 0.6  75.7 ± 0.6
CC1=C(N)OC=CC1>>C[C@]12C[C@H]1COC2=N  -0.6 ± 0.6  87.2 ± 0.6
CC1=C(N)OC=CC1>>C=C/C=C(/C)C(N)=O  -11.5 ± 0.6  103.0 ± 0.6
CC1=C(N)OC=CC1>>CC(=C=N)CCC=O  15.5 ± 0.6  106.4 ± 0.8
CC(C)=C1NCC1=O>>C=C(C)C1=C(O)CN1  18.4 ± 0.6  46.6 ± 0.6
CC(C)=C1NCC1=O>>C=N.CC(C)=C=C=O  35.3 ± 0.6  68.9 ± 0.6
CC(C)=C1NCC1=O>>CC(C)=C1N2CC12O  40.9 ± 0.6  85.3 ± 0.6
CC(C)(Cl)C1(F)C=CCO1>>CC(C)(Cl)c1ccco1.F  1.8 ± 0.7  46.8 ± 0.7
CC(C)(Cl)C1(F)C=CCO1>>CC(C)(Cl)C1=CC(F)CO1  4.2 ± 0.7  53.8 ± 0.7
CC(C)(Cl)C1(F)C=CCO1>>CC(C)(Cl)C1=C=CCO1.F  70.1 ± 0.7  63.7 ± 0.7
CC(C)(Cl)C1(F)C=CCO1>>C=C(C)Cl.FC1=CCCO1  34.3 ± 0.7  76.2 ± 0.7
CC(C)(Cl)C1(F)C=CCO1>>CC1(C)C=CCOC1(F)Cl  1.2 ± 0.7  77.6 ± 0.7
CC(C)(Cl)C1(F)C=CCO1>>CC(C)Cl.Fc1ccco1  17.6 ± 0.7  80.8 ± 0.7
CC(C)(Cl)C1(F)C=CCO1>>CC(C)(Cl)C1(F)C=C[CH-][OH+]1  71.8 ± 0.8  82.6 ± 0.7
CC1=C(N)N[C@H](S)[C@H]1N>>C[C@H]1C(N)=[NH+][C@H]([S-])[C@H]1N  8.8 ± 0.6  23.5 ± 0.7
CC1=C(N)N[C@H](S)[C@H]1N>>CC1=C(N)[NH2+][C@H]([S-])[C@H]1N  24.8 ± 0.6  32.4 ± 0.6
CC1=C(N)N[C@H](S)[C@H]1N>>Cc1c(N)c[nH]c1N.S  4.7 ± 0.6  47.9 ± 0.7
CC1=C(N)N[C@H](S)[C@H]1N>>Cc1cc(S)[nH]c1N.N  -1.9 ± 0.6  64.3 ± 0.7
CC1=C(N)N[C@H](S)[C@H]1N>>C[C@H]1C(N)=N[C@H](S)[C@H]1N  -9.1 ± 0.6  78.1 ± 0.6
CC1=C(N)N[C@H](S)[C@H]1N>>C[C@@H]1C(N)=N[C@H](S)[C@H]1N  -9.1 ± 0.6  79.2 ± 0.7
C=C/C(=C\C)OC>>COC1=CCC1C  5.9 ± 0.3  49.3 ± 0.3
C=C/C(=C\C)OC>>C=C[C-](CC)[O+]=C  41.8 ± 0.3  57.9 ± 0.3
C=C/C(=C\C)OC>>C=O.CC=C=CC  26.1 ± 0.3  63.7 ± 0.3
C=C/C(=C\C)OC>>C=CC#CC.CO  30.2 ± 0.3  79.3 ± 0.3
COCOC(C)NC=O>>COCOC(C)/N=C/O  12.1 ± 0.6  47.0 ± 0.7
COCOC(C)NC=O>>C/C=N/C=O.COCO  23.9 ± 0.6  58.9 ± 0.6
COCOC(C)NC=O>>C=COCOC.N=CO  32.4 ± 0.6  59.9 ± 0.6
COCOC(C)NC=O>>C=CNC=O.COCO  17.3 ± 0.6  64.9 ± 0.7
COCOC(C)NC=O>>C=O.COC(C)NC=O  14.2 ± 0.6  80.0 ± 0.6
COCOC(C)NC=O>>COCOC(C)N.[C-]#[O+]  11.7 ± 0.6  85.4 ± 0.6
COCOC(C)NC=O>>C.COCO/C=N/C=O  19.6 ± 0.6  98.8 ± 0.6
COCOC(C)NC=O>>C.COCO/C=N\C=O  23.1 ± 0.6  105.2 ± 0.7
C/C=N\C1=CC1>>C=C[C]/N=C\C  -6.4 ± 0.4  22.4 ± 0.4
O=C1CN(OO)CS1>>C=[N+]([O-])CSC(=O)O  -51.2 ± 0.6  24.8 ± 0.6
O=C1CN(OO)CS1>>O=C1C[NH+](O[O-])CS1  40.7 ± 0.6  41.7 ± 0.6
O=C1CN(OO)CS1>>C=NCC(=O)[S-].O=[OH+]  47.5 ± 2.1  53.7 ± 2.1